Lowest calculated barriers found (gas phase, no zero-point energy; products apart; from a machine-learned potential)

{"reactant": "CC#CSCCNP", "reactions_kj_mol": [{"product": "C=CNP.CC=C=S", "barrier": 175, "reaction_energy": 36, "error": 2}, {"product": "CC1[C]SCCNP1", "barrier": 175, "reaction_energy": 39, "error": 9}, {"product": "C=C.CC(=C=S)NP", "barrier": 275, "reaction_energy": 70, "error": 3, "type": "loss of ethylene"}, {"product": "CC1[C]SCCN1P", "barrier": 286, "reaction_energy": 80, "error": 2}]}